Computed activation energies (gas phase, electronic energies; relative to separate molecules; closed-shell steps only; machine-learned potential)

# CNCOC=S.FCC#CN=S

| product | barrier (kJ/mol) |
|---|---|
| CNCOC1SN=C=C(CF)S1 | 33 ± 9 |
| CN(COC=S)SNC#CCF | 77 ± 9 |
| C=NC.F/C=C/C#[N+][S-].O=CS | 161 ± 9 |


# CC(N)(O)/C(Br)=N/CN

| product | barrier (kJ/mol) |
|---|---|
| Br.CC(N)=O.[C-]#[N+]CN | 119 ± 3 |
| CC(=O)/C(Br)=N/CN.N | 165 ± 3 |
| CC(=N)/C(Br)=N/CN.O | 243 ± 3 |
| C=C(N)/C(Br)=N/CN.O | 250 ± 3 |


# C[C@@H]1S[C@@]1([SiH3])C(N)=O

| product | barrier (kJ/mol) |
|---|---|
| C/C=C(\S[SiH3])C(N)=O | 177 ± 2 |
| C[C@@H]1S[C@@]1([SiH3])C(=N)O | 201 ± 2 |
| CC(S)C(=[SiH2])C(N)=O | 244 ± 9 |
| C=CC([SiH3])(S)C(N)=O | 261 ± 2 |
| C[C@@H]1S[C@@H]1[SiH3].N=C=O | 346 ± 2 |


# C[C@@H](CCl)C[C@H](C)N

| product | barrier (kJ/mol) |
|---|---|
| CC(N)CC(C)(C)Cl | 257 ± 3 |
| CC(C)CCl.CC=N | 432 ± 2 |


# CC(=C=C=NC#CCl)/C=N/O

| product | barrier (kJ/mol) |
|---|---|
| CC(=C=C=NC#CCl)C#N.O | 275 ± 3 |


# C=C=NS/C(=N\N)NC=C

| product | barrier (kJ/mol) |
|---|---|
| C=C[N-]C1=N[NH2+]S1.CC#N | 151 ± 3 |
| C=C=NS.C=CN=C=NN | 244 ± 3 |
| C=C=NSC(=N\N)/N=C/C | 294 ± 3 |
| C=C=NSC1=NCCN1N | 332 ± 3 |


# CC(C)C1(C)CSC1

| product | barrier (kJ/mol) |
|---|---|
| C=C(C)C(C)C.C=S | 261 ± 9 |
| CCC1(C(C)C)CS1 | 344 ± 2 |
| C=C(CSC)C(C)C | 403 ± 2 |


# CC1=NSC(C)(N)O/C1=C\N

| product | barrier (kJ/mol) |
|---|---|
| CC(=N)S/N=C(/C)C(=O)CN | 182 ± 3 |
| CC(=N)OC(=C\N)/C(C)=N\S | 207 ± 3 |
| CC(=N)S/N=C(C)\C(O)=C\N | 247 ± 3 |